Computed barriers and reaction energies (gas phase, electronic energies; relative to separate molecules; products apart, ions in contact; from a machine-learned potential, ±2 kJ/mol)

reactant: O=C(O)C[C:1](O)=[O:2].[BrH:3]
product: O=C(O)C[C:1](O)([OH:2])[Br:3]
bonds: broken Br3–H4; formed C1–Br3, O2–H4
reaction energy: -2 kJ/mol
barrier: 94 kJ/mol

reactant: O=C(O)C[C:1](=O)[OH:2].[BrH:3]
product: O=C(O)C[C:1](=O)[Br:3].[OH2:2]
bonds: broken C1–O2, Br3–H4; formed C1–Br3, O2–H4
reaction energy: 39 kJ/mol
barrier: 129 kJ/mol

reactant: O[C:1](CS)=[O:2].[BrH:3]
product: O[C:1](CS)([OH:2])[Br:3]
bonds: broken Br3–H4; formed C1–Br3, O2–H4
reaction energy: 0 kJ/mol
barrier: 90 kJ/mol

reactant: O=[C:1](CS)[OH:2].[BrH:3]
product: O=[C:1](CS)[Br:3].[OH2:2]
bonds: broken C1–O2, Br3–H4; formed C1–Br3, O2–H4
reaction energy: 32 kJ/mol
barrier: 113 kJ/mol

reactant: O=[C:2](O)[CH2:1]S.[BrH:3]
product: O=[C:2](O)[Br:3].S[CH3:1]
bonds: broken C1–C2, Br3–H4; formed C1–H4, C2–Br3
reaction energy: 28 kJ/mol
barrier: 284 kJ/mol

reactant: CC(NCC(=[O:1])[OH:2])=[O:3].[ClH:4]
product: C/C(=[NH+]/CC([OH:1])=[O:2])[OH:3].[Cl-:4]
bonds: broken O2–H5, Cl4–H6; formed O1–H6, O3–H5
reaction energy: 4 kJ/mol
barrier: 17 kJ/mol

reactant: CC(=O)NC[C:1](O)=[O:2].[ClH:3]
product: CC(=O)NC[C:1](O)([OH:2])[Cl:3]
bonds: broken Cl3–H4; formed C1–Cl3, O2–H4
reaction energy: 2 kJ/mol
barrier: 88 kJ/mol

reactant: CC(=O)NC[C:1](=O)[OH:2].[ClH:3]
product: CC(=O)NC[C:1](=O)[Cl:3].[OH2:2]
bonds: broken C1–O2, Cl3–H4; formed C1–Cl3, O2–H4
reaction energy: 42 kJ/mol
barrier: 126 kJ/mol

reactant: CC(C)C[C:1](O)=[O:2].[ClH:3]
product: CC(C)C[C:1](O)([OH:2])[Cl:3]
bonds: broken Cl3–H4; formed C1–Cl3, O2–H4
reaction energy: 29 kJ/mol
barrier: 104 kJ/mol

reactant: CC(C)C[C:1](=O)[OH:2].[ClH:3]
product: CC(C)C[C:1](=O)[Cl:3].[OH2:2]
bonds: broken C1–O2, Cl3–H4; formed C1–Cl3, O2–H4
reaction energy: 36 kJ/mol
barrier: 125 kJ/mol

reactant: CC(C)[CH2:1][C:2](=O)O.[ClH:3]
product: CC(C)[CH3:1].O=[C:2](O)[Cl:3]
bonds: broken C1–C2, Cl3–H4; formed C1–H4, C2–Cl3
reaction energy: 40 kJ/mol
barrier: 314 kJ/mol

reactant: O[C:1](CC1CC1)=[O:2].[ClH:3]
product: O[C:1](CC1CC1)([OH:2])[Cl:3]
bonds: broken Cl3–H4; formed C1–Cl3, O2–H4
reaction energy: 16 kJ/mol
barrier: 98 kJ/mol

reactant: O=[C:1](CC1CC1)[OH:2].[ClH:3]
product: O=[C:1](CC1CC1)[Cl:3].[OH2:2]
bonds: broken C1–O2, Cl3–H4; formed C1–Cl3, O2–H4
reaction energy: 35 kJ/mol
barrier: 125 kJ/mol

reactant: O=[C:2](O)[CH2:1]C1CC1.[ClH:3]
product: C1CC1[CH3:1].O=[C:2](O)[Cl:3]
bonds: broken C1–C2, Cl3–H4; formed C1–H4, C2–Cl3
reaction energy: 38 kJ/mol
barrier: 316 kJ/mol

reactant: O[C:1](COC(F)(F)F)=[O:2].[ClH:3]
product: O[C:1](COC(F)(F)F)([OH:2])[Cl:3]
bonds: broken Cl3–H4; formed C1–Cl3, O2–H4
reaction energy: 10 kJ/mol
barrier: 119 kJ/mol